Calculated reactions, lowest barriers found (gas phase, electronic energies; products apart; ±2 kJ/mol)

reaction, reaction energy, barrier (kJ/mol)
O=C1C=CC=CC1F -> O=C=C/C=C\C=C\F | +85 | 153
O=C1C=CC=CC1F -> O=C1CC=CC=C1F | -17 | 169
O=C1C=CC=CC1F -> Oc1ccccc1F | -105 | 270
O=C1C=CC=CC1F -> F.O=C1C=C=CC=C1 | +215 | 379